Isomers, calculated energies in kcal/mol (gas phase, no zero-point energy; best shapes found; ±0.6 kcal/mol)

isomer,energy
O=C(S)c1n[nH]c(Br)c1O,0.0
O=C(S)C1=NNC(Br)C1=O,17.7
O=C1C(C(O)=S)=NNC1Br,20.5

isomer,energy
FC1(CCl)CCCC1,0.0
FCC1(Cl)CCCC1,2.1
C=C(CF)CCCCl,20.3
C=C(CCl)CCCF,20.9
FCC1(CCl)CCC1,23.0

isomer,energy
C=C/C=C(/N)C(C)=O,0.0
C/C=C\C(=N)C(C)=O,0.6
CC=C=C(N)C(C)=O,11.2
C=C(O)C(N)=C=CC,25.1
C/C=C1/OC(C)=C1N,29.4
C/C=C1\C(=N)C1(C)O,44.0
C/C=C1/C(=N)C1(C)O,44.2

isomer,energy
C[C@]1(C#N)[C@H]2OCC[C@]21CBr,0.0
C=C1C[C@H](Br)O[C@H]1C(C)=C=N,13.3
CC(=C=N)C1OCC=C1CBr,16.4

isomer,energy
OC1C=NCN=C1,0.0
O[C@H]1[C@@H]2N=CN[C@H]12,7.8
C1=NCN[C@H]2O[C@@H]12,14.2
OC1=CN2CN2C1,39.7

isomer,energy
BC1C/C(=C\C#N)CS1,0.0
N#CCC1CC2=[BH-][S+]2C1,9.6
B[C@]12C[C@@]1(CC#N)CS2,17.4
N=C1B[C@@]23C[C@]2(CS3)C1,20.1
B1N[C]C[C@]23CS[C@]12C3,29.1